Isomers, calculated energies in kcal/mol (gas phase, no zero-point energy; best shapes found; from a machine-learned potential, ±0.8 kcal/mol)

| isomer | energy |
|---|---|
| O=C1NCNC(Cl)(Cl)C1(O)S | 0.0 |
| C=NC(Cl)(Cl)C(O)(S)C(N)=O | 11.7 |
| OC1=NCNC(Cl)(Cl)C1(O)S | 12.2 |
| O=C1NCNC(Cl)(Cl)C1([OH2+])[S-] | 31.1 |
| O/C(S)=C(\O)NCN=C(Cl)Cl | 33.3 |